Substituent effects on [R]c1ccccc1 with hydrogen chloride (addition), calculated (gas phase, no zero-point energy; relative to separate molecules; closed-shell steps only; lowest routes found; machine-learned potential, ±0.03 eV)

R = 2-oxopropyl: CC(=O)Cc1ccccc1.Cl → CC(=O)C[C@H]1C=CC=C[C@@H]1Cl

barrier, reaction energy (eV)
- dihydroxyboryl  1.91  0.64
- fluoromethyl  2.16  0.65
- formyl  2.35  0.89
- carbamoyl  2.28  0.74
- aminomethyl  2.09  0.67
- amino  2.47  0.91
- 2-hydroxyethyl  2.23  0.81
- 2-oxopropyl  2.10  0.75
- cyclopropyl  2.26  0.74